Computed reactant, transition state and product (gas phase, electronic energies; ±0.6 kcal/mol)

C[C@H]1C[C@]2(CN1)O[C@H]2N → C[C@H]1C[C@](O)(C=N)CN1

Start (Å)
C -1.706 -1.523 0.839
C -1.267 -1.097 -0.559
C -1.132 0.420 -0.673
C 0.243 0.673 -0.091
C 1.022 -0.630 -0.207
N 0.094 -1.520 -0.915
O 0.315 1.352 1.182
C 0.875 1.976 0.004
N 2.273 2.138 -0.110
H -1.658 -2.608 0.941
H -2.733 -1.211 1.032
H -1.071 -1.074 1.604
H -1.962 -1.496 -1.298
H -1.895 0.973 -0.129
H -1.147 0.715 -1.723
H 1.941 -0.514 -0.782
H 1.281 -0.965 0.802
H 0.257 -2.490 -0.679
H 0.324 2.851 -0.318
H 2.587 2.954 0.395
H 2.768 1.334 0.247

Saddle point (Å), 33 kcal/mol above the start
C -1.683 -1.655 0.819
C -1.262 -1.008 -0.497
C -1.115 0.504 -0.362
C 0.325 0.715 0.189
C 1.008 -0.664 -0.073
N 0.086 -1.381 -0.950
O 0.427 1.167 1.461
C 1.004 1.835 -0.544
N 2.145 2.265 -0.107
H -1.635 -2.743 0.749
H -2.708 -1.378 1.064
H -1.046 -1.322 1.639
H -1.975 -1.277 -1.278
H -1.824 0.948 0.335
H -1.238 0.965 -1.345
H 1.994 -0.584 -0.533
H 1.124 -1.098 0.926
H 0.228 -2.382 -0.906
H 0.555 2.389 -1.365
H 2.579 3.103 -0.449
H 2.418 1.863 0.789

Product (Å), -13 kcal/mol from the start
C -1.587 -1.630 0.848
C -1.233 -0.924 -0.458
C -0.988 0.568 -0.258
C 0.504 0.676 0.145
C 1.083 -0.712 -0.216
N 0.050 -1.329 -1.043
O 0.661 0.925 1.522
C 1.177 1.759 -0.649
N 1.717 2.735 -0.045
H -1.607 -2.711 0.710
H -2.571 -1.315 1.193
H -0.869 -1.391 1.634
H -2.021 -1.104 -1.191
H -1.607 1.016 0.517
H -1.166 1.092 -1.199
H 2.025 -0.648 -0.763
H 1.271 -1.223 0.731
H 0.151 -2.335 -1.084
H 1.158 1.637 -1.733
H 2.138 3.398 -0.688
H 1.121 1.775 1.587

Changing bonds at start, saddle and product (Å; atoms numbered as listed): O7–C8 1.45, 2.19, 2.38; N9–H21 1.01, 1.02, 1.99; O7–H21 2.62, 2.21, 0.97